Lowest calculated barriers found (gas phase, no zero-point energy; reactants and products apart; closed-shell steps only)

# C=C(C)ON(C)C
* C=NC.CC(C)=O, barrier 1.28 ± 0.02 eV; ΔE = -1.22 ± 0.02 eV  (loss of acetone)
* CC(=O)CN(C)C, barrier 1.57 ± 0.09 eV; ΔE = -1.77 ± 0.02 eV  ([1,3] shift of a group)

# C/N=C1\O[C@@H]2CCS[C@H]1C2
* CNC1=C2CC(CCS2)O1, barrier 3.16 ± 0.03 eV; ΔE = +1.55 ± 0.03 eV  ([1,3] hydrogen shift)
* C=NC1=CSCCC(C)O1, barrier 4.72 ± 0.09 eV; ΔE = +0.98 ± 0.03 eV

# CN1C(F)=NCNC1(C)C=O
* C=N/C(F)=N/C.CC(=N)C=O, barrier 1.74 ± 0.03 eV; ΔE = +1.39 ± 0.03 eV  (retro-[4+2] cycloaddition)
* C/N=C(\F)NC/N=C(/C)C=O, barrier 2.32 ± 0.04 eV; ΔE = +0.42 ± 0.03 eV
* C/N=C(\F)NC/N=C(\C)C=O, barrier 2.38 ± 0.04 eV; ΔE = +0.31 ± 0.04 eV
* CN/C(F)=N\C/N=C(/C)C=O, barrier 2.95 ± 0.03 eV; ΔE = +0.68 ± 0.03 eV

# C=C1NC1(C)Br.S=C1COC1=S
* C[C@@]1(Br)N=C1C[C@]1(S)COC1=S, barrier 0.27 ± 0.04 eV; ΔE = -1.45 ± 0.04 eV  (addition)
* C[C@@]1(Br)N=C1C[C@@]1(S)OCC1=S, barrier 0.81 ± 0.04 eV; ΔE = -0.87 ± 0.04 eV  (addition)
* C=C1OCC(=S)C(=S)NC1(C)Br, barrier 1.78 ± 0.04 eV; ΔE = -2.53 ± 0.04 eV

# C=C(C)C(C)=N.CC(C)(S)Br
* CC(=N)C(C)(C)SC(C)(C)Br, barrier 1.82 ± 0.09 eV; ΔE = -0.78 ± 0.03 eV  (addition)
* CC(=N)C(C)CSC(C)(C)Br, barrier 2.11 ± 0.04 eV; ΔE = -0.88 ± 0.03 eV  (addition)
* CC(=N)[C@@H](C)CC[C@](C)(S)Br, barrier 3.75 ± 0.03 eV; ΔE = -0.84 ± 0.03 eV  (addition)

# CCN[C@@H](O)[C@H](Br)CO
* CCN.O=CC(Br)CO, barrier 1.80 ± 0.03 eV; ΔE = +0.65 ± 0.03 eV
* CC/N=C/C(Br)CO.O, barrier 2.42 ± 0.03 eV; ΔE = +0.46 ± 0.03 eV  (loss of water)
* Br.CCNC(O)CC=O, barrier 2.52 ± 0.03 eV; ΔE = +0.40 ± 0.03 eV  (loss of hydrogen bromide)
* CC/N=C\C(Br)CO.O, barrier 2.57 ± 0.03 eV; ΔE = +0.64 ± 0.03 eV  (loss of water)
* CC/N=C/O.OCCBr, barrier 2.94 ± 0.03 eV; ΔE = +0.47 ± 0.03 eV
* C=C(Br)C(O)NCC.O, barrier 3.17 ± 0.03 eV; ΔE = +0.61 ± 0.03 eV  (loss of water)
* C=C.N[C@@H](O)[C@H](Br)CO, barrier 3.52 ± 0.03 eV; ΔE = +0.85 ± 0.03 eV  (loss of ethylene)